Calculated reaction path (gas phase, electronic energies; from a machine-learned potential, ±0.6 kcal/mol)

CCS/C(F)=N/C#N → C=C.N#CNC(F)=S (loss of ethylene)

Start (Å)
C 1.295 -0.424 1.261
C 1.324 -0.510 -0.253
S -0.092 -1.402 -0.944
C -1.296 -0.173 -0.844
F -2.474 -0.617 -1.262
N -1.111 1.016 -0.442
C -2.142 1.876 -0.434
N -2.964 2.694 -0.392
H 1.276 -1.415 1.707
H 0.422 0.131 1.598
H 2.185 0.097 1.613
H 2.182 -1.081 -0.607
H 1.346 0.471 -0.720

Saddle point (Å), 49.4 kcal/mol above the start
C 1.076 -0.027 1.070
C 1.603 -0.830 0.060
S 0.313 -0.638 -2.014
C -1.017 0.034 -1.305
F -2.235 -0.387 -1.631
N -0.933 0.932 -0.343
C -2.035 1.324 0.327
N -2.920 1.728 0.958
H 0.518 -0.514 1.860
H 0.090 0.590 0.415
H 1.646 0.849 1.358
H 1.377 -1.885 0.021
H 2.468 -0.510 -0.498

Product (Å), +20.7 kcal/mol from the start
C 1.353 0.189 1.683
C 1.892 -0.553 0.714
S -0.031 -0.794 -2.802
C -1.181 -0.123 -1.898
F -2.408 0.123 -2.332
N -1.060 0.275 -0.598
C -2.057 0.835 0.108
N -2.895 1.322 0.743
H 0.702 -0.243 2.430
H -0.167 0.124 -0.139
H 1.560 1.248 1.764
H 1.693 -1.613 0.637
H 2.551 -0.125 -0.027

Bond lengths, start to saddle to product (Å; atoms in order): C1–H10 1.09, 1.33, 2.37; C2–S3 1.81, 2.45, 4.01; N6–H10 2.70, 1.32, 1.02


C[C@H]1OCC=C[C@@]12CCO2 → C=C1C=CCOC1C.C=O (retro-[2+2] cycloaddition)

Start (Å)
C -2.065 -0.651 -0.456
C -1.088 0.109 0.420
O -1.016 -0.594 1.659
C 0.288 -0.852 2.166
C 1.141 -1.498 1.113
C 1.096 -0.963 -0.107
C 0.270 0.279 -0.257
C 0.271 0.944 -1.640
C 1.258 1.935 -1.023
O 0.988 1.432 0.302
H -1.636 -1.607 -0.757
H -2.969 -0.849 0.115
H -2.335 -0.084 -1.346
H -1.459 1.118 0.623
H 0.141 -1.504 3.022
H 0.755 0.077 2.509
H 1.743 -2.364 1.348
H 1.649 -1.359 -0.948
H 0.621 0.331 -2.467
H -0.684 1.398 -1.893
H 1.020 2.992 -1.108
H 2.299 1.767 -1.305

Saddle point (Å), 47.8 kcal/mol above the start
C -2.315 -0.547 -0.379
C -1.062 -0.086 0.351
O -0.932 -0.919 1.487
C 0.381 -0.944 2.022
C 1.318 -1.496 1.003
C 1.169 -1.062 -0.270
C 0.141 -0.110 -0.519
C 0.265 0.890 -1.572
C 1.153 1.958 -0.755
O 0.706 1.958 0.517
H -2.199 -1.571 -0.727
H -3.149 -0.509 0.319
H -2.536 0.099 -1.226
H -1.146 0.978 0.644
H 0.336 -1.555 2.918
H 0.710 0.075 2.280
H 2.137 -2.140 1.293
H 1.867 -1.325 -1.052
H 0.788 0.538 -2.459
H -0.684 1.350 -1.832
H 1.177 2.953 -1.226
H 2.161 1.524 -0.851

Product (Å), -0.3 kcal/mol from the start
C -2.417 0.001 -0.235
C -1.000 -0.116 0.275
O -0.994 -1.162 1.241
C 0.234 -1.239 1.932
C 1.397 -1.347 0.997
C 1.275 -0.989 -0.287
C 0.039 -0.397 -0.788
C -0.106 -0.077 -2.082
C 1.567 2.429 -0.287
O 1.102 2.512 0.823
H -2.707 -0.908 -0.759
H -3.087 0.150 0.608
H -2.520 0.848 -0.910
H -0.712 0.818 0.779
H 0.171 -2.122 2.565
H 0.357 -0.365 2.585
H 2.330 -1.737 1.383
H 2.098 -1.114 -0.981
H 0.696 -0.270 -2.784
H -1.010 0.366 -2.471
H 1.219 3.076 -1.107
H 2.357 1.704 -0.529

Bond lengths, start to saddle to product (Å; atoms in order): C7–O10 1.47, 2.38, 3.49; C8–C9 1.53, 1.61, 3.51